[4+2] cycloaddition, calculated (gas phase, no zero-point energy; relative to separate molecules; closed-shell steps only; machine-learned potential, ±4 kJ/mol)

barrier in kJ/mol
C=CC(=C)C.CC(=O)OP(=O)(O)O>>CC(=O)OP1(O)(O)CC=C(C)CO1  228
C#C/C(C)=N\N.C=C=C=CN=C>>C=NC1C#CCC(/C(C)=N\N)=C1  120
CSc1csc(O)n1.Cc1cc(F)n[nH]1>>CS[C@@]12N=C(O)S[C@@H]1[C@]1(C)C=C(F)N2N1  153
C=CC=C.CC(=O)OP(=O)(O)O>>CC1(OP(=O)(O)O)CC=CCO1  164
CCO/C=C/Cl.c1ccsosc1>>CCO[C@@H]1[C@@H](Cl)[C@@H]2C=C[C@H]1SOS2  145
C/C=C/C=N\O.C=C1O[C@@H]2S[C@H]12>>C[C@@H]1C=CN(O)C[C@]12O[C@@H]1S[C@@H]12  201
C/C=C/C=N\O.C=C1O[C@@H]2S[C@H]12>>C[C@@H]1C=CN(O)C[C@@]12O[C@@H]1S[C@@H]12  173
C=C(C)P(C)Cl.N/C=C\C(=O)O>>CP(Cl)[C@@]1(C)COC(O)=C[C@H]1N  204
C=CC=C=CC.OC1C/C1=C\Cl>>C/C=C1/C=CC[C@@H](Cl)[C@@]12C[C@@H]2O  76
FC/C=C/CCl.O=c1socc1F>>FC[C@@H]1OC2=C(F)[C@H](OS2)[C@H]1CCl  259
Cc1coc(Cl)n1.ClC=C(Cl)Cl>>CC1=N[C@@]2(Cl)O[C@@H]1C(Cl)(Cl)[C@H]2Cl  103
C#C/N=C/S.C=CCP>>PC[C@@H]1CC=C=N[C@@H]1S  98